Lowest calculated barriers found (gas phase, electronic energies; relative to separate molecules; products apart, ions in contact)

**C=CCC(N)=C(C)C**
- C=C(C)[C@]1(N)C[C@@H]1C: activation energy 180 ± 2 kJ/mol; reaction energy 37 ± 2 kJ/mol
- C=CCC(=N)C(C)C: activation energy 286 ± 2 kJ/mol; reaction energy -11 ± 2 kJ/mol  ([1,3] hydrogen shift)
- CC1(C)CCCC1=N: activation energy 286 ± 9 kJ/mol; reaction energy -92 ± 2 kJ/mol
**O[C@H]1OC(=S)C[C@@H]1Br**
- O=CC(Br)CC(=O)S: activation energy 189 ± 2 kJ/mol; reaction energy 6 ± 2 kJ/mol
- O=CC(Br)CC(O)=S: activation energy 221 ± 2 kJ/mol; reaction energy 21 ± 2 kJ/mol
- Br.OC1C=CC(=S)O1: activation energy 247 ± 2 kJ/mol; reaction energy 72 ± 2 kJ/mol  (loss of hydrogen bromide)
- O=C(O)C(Br)CC=S: activation energy 303 ± 2 kJ/mol; reaction energy -2 ± 2 kJ/mol
**CC(O)=[SH+]**
- CC#[S+].O: activation energy 191 ± 1 kJ/mol; reaction energy 56 ± 1 kJ/mol  (loss of water)
- CC#[O+].S: activation energy 194 ± 1 kJ/mol; reaction energy 66 ± 1 kJ/mol  (loss of hydrogen sulfide)
- C=C(O)[SH2+]: activation energy 292 ± 1 kJ/mol; reaction energy 138 ± 1 kJ/mol  ([1,3] hydrogen shift)
- C=C([OH2+])S: activation energy 319 ± 1 kJ/mol; reaction energy 159 ± 1 kJ/mol  ([1,3] hydrogen shift)
**CC1C[N+]1(C#N)[BH-]1CC1=S**
- CC1CN(C#N)BCC1=S: activation energy 110 ± 3 kJ/mol; reaction energy -356 ± 3 kJ/mol
**CC(C)(O)C(O)(CNO)N=O**
- CC(C)=O.O/N=C(\O)CNO: activation energy 130 ± 3 kJ/mol; reaction energy -39 ± 3 kJ/mol  (loss of acetone)
- CC(C)(O)C(O)(/C=N/O)NO: activation energy 159 ± 3 kJ/mol; reaction energy -68 ± 3 kJ/mol
- CC(C)(O)C(O)(C=N)N=O.O: activation energy 262 ± 3 kJ/mol; reaction energy -98 ± 3 kJ/mol  (loss of water)
- CC(C)(O)C(/C=N/O)=N/O.O: activation energy 324 ± 3 kJ/mol; reaction energy -54 ± 3 kJ/mol  (loss of water)
- C.CC(=O)C(O)(CNO)N=O: activation energy 374 ± 3 kJ/mol; reaction energy 59 ± 3 kJ/mol  (loss of methane)
- CC(C)(O)C(=O)CNO.N=O: activation energy 383 ± 9 kJ/mol; reaction energy 80 ± 3 kJ/mol
**C=N/C(N)=C\N.N=C(P)CPCl**
- C=N[C@](N)(C=N)N[C@H](P)CPCl: activation energy 192 ± 4 kJ/mol; reaction energy -40 ± 4 kJ/mol  (addition)
- C/N=C(\N)C=[NH2+].[NH-]/C(P)=C/PCl: activation energy 205 ± 9 kJ/mol; reaction energy 148 ± 9 kJ/mol  (hydrogen transfer between molecules)
**C1SC2=C1NN2.C=C1CC=C1O**
- C=C1C[C@H]([C@@]23NN[C@@H]2CS3)C1=O: activation energy 28 ± 4 kJ/mol; reaction energy -331 ± 4 kJ/mol  (addition)
- OC1=C2C[C@H]1[C@@]13CS[C@]1(C2)NN3: activation energy 35 ± 4 kJ/mol; reaction energy -206 ± 4 kJ/mol  ([4+2] cycloaddition)
- C1SC2=N[NH2+][C-]12.C=C1CCC1=O: activation energy 98 ± 4 kJ/mol; reaction energy 27 ± 4 kJ/mol
**NC/C(O)=C/N=C=C(F)Cl**
- NCC(=O)/C=N\C=C(\F)Cl: activation energy 86 ± 3 kJ/mol; reaction energy -82 ± 3 kJ/mol  ([1,5] hydrogen shift)
- NC/C([O-])=C/[N+]#CC(F)Cl: activation energy 124 ± 3 kJ/mol; reaction energy -3 ± 3 kJ/mol  ([1,6] hydrogen shift)
- N\C=C(O)/C=N\C=C(/F)Cl: activation energy 246 ± 3 kJ/mol; reaction energy -53 ± 3 kJ/mol  ([1,5] hydrogen shift)
- NCC(O)(Cl)/C=N\C#CF: activation energy 255 ± 4 kJ/mol; reaction energy 82 ± 3 kJ/mol  ([1,5] shift of a group)